Calculated reactions, lowest barriers found (gas phase, electronic energies; products apart; closed-shell steps only)

reaction, barrier, reaction energy (kJ/mol)
C/C=C\C(C)(C#N)C#CSC -> C#N.C=C/C=C(\C)C#CSC | 258 ± 3 | 71 ± 3
C/C=C\C(C)(C#N)C#CSC -> C/C=C\C(C)(C#N)C(C)=C=S | 275 ± 9 | -72 ± 3